Easiest reactions found, calculated (gas phase, no zero-point energy; reactants and products apart; from a machine-learned potential, ±3 kJ/mol)

From C=CCCC(=O)SC.NO
1. C=CCCC(=O)ON.CS; energy change -14 kJ/mol, barrier 150 kJ/mol
2. CSC(=O)CCC(C)ON; energy change -84 kJ/mol, barrier 215 kJ/mol  (addition)
3. C=CCC.CSC(=O)ON; energy change -17 kJ/mol, barrier 338 kJ/mol